Reactions found by calculation (gas phase, no zero-point energy; products apart; closed-shell steps only; from a machine-learned potential)

CCC(C)(C)C[CH:1]([CH3:2])[Cl:3]>>CCC(C)(C)C[CH:1]=[CH2:2].[ClH:3]
broken C1–Cl3, C2–H4; formed Cl3–H4
ΔE = 0.85 ± 0.03 eV, barrier 2.38 ± 0.03 eV

CCC(C)(C)[CH2:1][CH:2](C)[Cl:3]>>CCC(C)(C)/[CH:1]=[CH:2]\C.[ClH:3]
broken C1–H4, C2–Cl3; formed Cl3–H4
ΔE = 0.93 ± 0.03 eV, barrier 2.47 ± 0.03 eV

CC[C:1](CC(C)Cl)([CH3:2])[CH3:3]>>CC[C:1](CC(C)Cl)=[CH2:2].[CH4:3]
broken C1–C3, C2–H4; formed C3–H4
ΔE = 0.79 ± 0.03 eV, barrier 3.94 ± 0.09 eV

---

CC[CH2:1][P:2](C)[O:3]C>>CC/[CH:1]=[P:2]/C.C[OH:3]
broken C1–H4, P2–O3; formed O3–H4
ΔE = 1.56 ± 0.02 eV, barrier 2.81 ± 0.02 eV

CC[CH2:1][P:2](OC)[CH3:3]>>CC[CH3:1].CO[P:2]=[CH2:3]
broken C1–P2, C3–H4; formed C1–H4
ΔE = 1.13 ± 0.02 eV, barrier 3.29 ± 0.09 eV

CCC[P:1](C)[O:2][CH3:3]>>CCC[PH:1]C.[O:2]=[CH2:3]
broken P1–O2, C3–H4; formed P1–H4
ΔE = 1.34 ± 0.02 eV, barrier 3.64 ± 0.02 eV

---

CSC(=O)[CH2:3]/[CH:2]=[CH:1]\C>>CSC(=O)[C@@H:3]1[C@@H:1](C)[CH2:2]1
broken C3–H4; formed C1–C3, C2–H4
ΔE = 0.07 ± 0.02 eV, barrier 2.87 ± 0.02 eV

---

C[CH:1](/C=[C:2]1/NO1)[N:3]=[NH:4]>>C/[CH:1]=C/[CH:2]1NO1.[N:3]#[N:4]
broken C1–N3, N4–H5; formed C2–H5
ΔE = -2.67 ± 0.03 eV, barrier 0.71 ± 0.03 eV

C[CH:1](/C=[C:2]1/NO1)[N:3]=[NH:4]>>C/[CH:1]=C\[CH:2]1NO1.[N:3]#[N:4]
broken C1–N3, N4–H5; formed C2–H5
ΔE = -2.59 ± 0.03 eV, barrier 0.73 ± 0.03 eV

CC(N=N)/[CH:1]=C1/[NH:2][O:3]1>>C[C@H](N=N)[C@H:1]1C(=[O:3])[NH:2]1
broken N2–O3; formed C1–N2
ΔE = -1.88 ± 0.02 eV, barrier 0.77 ± 0.09 eV

CC(N=N)/[CH:1]=C1/[NH:2][O:3]1>>C[C@H](N=N)[C@@H:1]1C(=[O:3])[NH:2]1
broken N2–O3; formed C1–N2
ΔE = -1.87 ± 0.02 eV, barrier 0.86 ± 0.09 eV